Calculated relative energies of isomers, kJ/mol (electronic energies, gas phase; best shapes found)

isomer,energy
CS[C@H]1[C@@H](O)C=NC[C@@H]1F,0
CS[C@H]1[C@H]2O[C@H]2NC[C@@H]1F,58 ± 3
C=NC[C@H](F)[C@H](C=O)SC,58 ± 3
CSCC(F)C/N=C\C=O,69 ± 3

isomer,energy
CC1=C(O)SC=CO1,0
CC1(C(O)=S)C=CO1,40 ± 2
CC(=C=O)O/C=C\S,89 ± 2

isomer,energy
CC1NC(=O)CC(F)=C1F,0
CC1N=C(O)CC(F)=C1F,35 ± 3
C/C(F)=C(/F)C(C)N=C=O,52 ± 3
C=C/C(F)=C(/F)CC(=N)O,102 ± 3
CC1=N[C@]2(O)C[C@]2(F)[C@@H]1F,139 ± 3

isomer,energy
C/C=C1/C=CC=C1C,0
C=CC1=C(C)C=CC1,0
C=C1C=CC/C1=C/C,19 ± 1
C/C=C1/C=C[C@H]2C[C@@H]12,48 ± 1
CC1CC2=C1CC=C2,112 ± 1
C=C[C@]12C[C@H]1CC2=C,163 ± 1

isomer,energy
C#C[C@H]1O[C@H](CO)CC1=C,0
C#C[C@@]12C[C@@H]1C[C@@H](CO)O2,21 ± 2
C=C1CC(CO)OC12C=C2,45 ± 2

isomer,energy
C[C@H]1C[C@@H](F)C[C@@H]1Br,0
C[C@@H]1C[C@@H](Br)C[C@@H]1F,2 ± 2
C[C@H]1[C@@H](F)CC[C@@H]1Br,3 ± 2
C[C@@H]1CC[C@H](F)[C@H]1Br,8 ± 2
C=C[C@H](C)[C@@H](Br)CF,88 ± 2